Calculated reactions (gas phase, electronic energies; relative to separate molecules; closed-shell steps only)

product, barrier (kJ/mol)

**CNC(N)(CN1OO1)N=O**
C=N.N/C(CN1OO1)=N\O	132 ± 3
C/N=C(/N)CN1OO1.N=O	173 ± 9
**CC1=C=NCCCC1**
C=CCCC(C)C#N	148 ± 2
CC1(C#N)CCCC1	166 ± 9  ([1,3] shift of a group)
**C=CCC(N)P.CC(O)ONN**
C[C@@H](O)ON(N)[C@@H](C)C[C@H](N)P	256 ± 4  (addition)